Lowest calculated barriers found (gas phase, electronic energies; products apart; closed-shell steps only; machine-learned potential)

Start: C=C1[C@@H](F)[C@H]2[C@H](N)[C@@]12N
1. C=C1C(=N)[C@@H](N)C[C@@H]1F; energy change -34.1 ± 0.6 kcal/mol, barrier 60.3 ± 2.1 kcal/mol
2. CC1=C(N)C(N)=CC1F; energy change -39.3 ± 0.6 kcal/mol, barrier 78.0 ± 0.7 kcal/mol
Start: CC(C)(C=N)/N=C\Cl
1. CC1(C)C=NC=N1.Cl; energy change -5.8 ± 0.6 kcal/mol, barrier 25.1 ± 0.6 kcal/mol  (loss of hydrogen chloride)
2. Cl.[C-]#[N+]C(C)(C)C=N; energy change 15.6 ± 0.6 kcal/mol, barrier 34.0 ± 0.6 kcal/mol  (loss of hydrogen chloride)
Start: C=C(C)C1(C)C=C1C
1. C=C=CC(C)=C(C)C; energy change -17.6 ± 0.3 kcal/mol, barrier 36.7 ± 0.4 kcal/mol
2. C[C@@]12C[C@H]3[C@]1(C)[C@]32C; energy change 11.5 ± 0.3 kcal/mol, barrier 57.2 ± 0.5 kcal/mol